Isomers by computed energy, kcal/mol (electronic energies, gas phase; best shapes found; ±0.6 kcal/mol)

| isomer | energy |
|---|---|
| CC(=O)C1CC(=O)N1 | 0.0 |
| C/C(O)=C1/CC(=O)N1 | 12.3 |
| CC(=O)C1CC(O)=N1 | 14.8 |
| CC(=O)C1C=C(O)N1 | 29.6 |
| C=C([O-])/[NH+]=C/C(C)=O | 32.3 |
| C=C([O-])/[NH+]=C\C(C)=O | 45.5 |

---

| isomer | energy |
|---|---|
| CCC(Cl)(C=O)C(C)(C)C=O | 0.0 |
| CCC(Cl)(C=O)/C(C)=C/OC | 15.1 |
| C=C1[C@H](OC)[C@H](O)[C@]1(Cl)CC | 27.6 |
| C=C1[C@H](OC)[C@H](O)[C@@]1(Cl)CC | 28.5 |

---

| isomer | energy |
|---|---|
| C=C(SC)C(=S)NCC | 0.0 |
| C/C=N/C(S)=C(\C)SC | 11.4 |
| C=C(SC)C(=S)C(C)N | 13.3 |
| C=C(SC)/C(S)=N\CC | 15.6 |
| C=CC(N)(S)C(=C)SC | 22.3 |
| C=C(SC)[C@]1(S)N[C@H]1C | 26.8 |
| CS[C@]1(C)S[C@]12N[C@H]2C | 28.6 |
| C=C(SC)/C(S)=[NH+]/[CH-]C | 38.4 |

---

| isomer | energy |
|---|---|
| CC(=O)N(C)CC=N | 0.0 |
| CC1OCC(=N)N1C | 3.5 |
| CNC1(C)N=CCO1 | 8.9 |
| C=C1OCC(N)N1C | 13.2 |
| C=NC1(C)NCCO1 | 15.7 |
| C/N=C(\C)OCC=N | 17.2 |
| C/N=C(\C)O/C=C/N | 21.5 |